Calculated reactions, lowest barriers found (gas phase, no zero-point energy; products apart; closed-shell steps only)

**CO/C=C1\CC1OC**

| product | barrier (kJ/mol) | reaction energy (kJ/mol) |
|---|---|---|
| C=O.COCC1=CC1 | 260 ± 1 | 115 ± 1 |
| CO[C@@H]1C[C@@]1(C)C=O | 291 ± 2 | -142 ± 1 |
| CO/C=C\C=C\OC | 340 ± 1 | -91 ± 1 |

---

**CCOC(C)(N=O)OC**

| product | barrier (kJ/mol) | reaction energy (kJ/mol) |
|---|---|---|
| CC=O.CO/C(C)=N\O | 168 ± 3 | -34 ± 3 |
| C=O.CCO/C(C)=N\O | 177 ± 3 | -11 ± 3 |
| C=C.COC(C)(O)N=O | 283 ± 3 | 68 ± 3 |
| CC(=O)N=O.CCOC | 307 ± 3 | 50 ± 9 |

---

**COC1NCC=C1S**

| product | barrier (kJ/mol) | reaction energy (kJ/mol) |
|---|---|---|
| CO.SC1=CCN=C1 | 202 ± 2 | 34 ± 2 |
| COC1NCCC1=S | 221 ± 2 | -13 ± 2 |
| CO.Sc1cc[nH]c1 | 223 ± 2 | -19 ± 2 |
| CO/C=N/C/C=C/S | 288 ± 2 | 20 ± 2 |
| CO/C=N\C/C=C/S | 308 ± 2 | 37 ± 2 |
| C=CC(S)C(=N)OC | 311 ± 9 | -10 ± 2 |
| CO[C@@H]1N2CC[C@@]12S | 339 ± 2 | 132 ± 2 |